[1,3] shift of a group, calculated (gas phase, electronic energies)

barrier, reaction energy in kcal/mol
SCOCO/C(Cl)=C\Cl → O=C(Cl)C(Cl)COCS: 49.6 ± 0.6, -22.4 ± 0.6
NC1C=CON1 → N[C@@H]1N[C@@H]1C=O: 36.1 ± 2.0, -20.7 ± 0.4
N=C=NC(Cl)(NS)OCl → N=C(/N=C(\Cl)NS)OCl: 33.0 ± 0.6, -10.1 ± 0.6
CC/C(=C1\CN1C)C(C)Cl → C/C=C(/CC)C1(Cl)CN1C: 30.8 ± 0.7, -5.8 ± 0.7